Calculated reaction path (gas phase, electronic energies; ±3 kJ/mol)

C=C/N=C(\C)C#CC → CC#CC1(C)CC=N1 (ring closure (ring of 4))

Start (Å)
C -0.4 -3.2 -0.3
C -1.1 -2.3 0.4
N -0.6 -1.1 0.8
C -0.3 -0.2 -0.0
C -0.5 -0.2 -1.5
C 0.2 1.1 0.5
C 0.7 2.1 0.8
C 1.2 3.4 1.3
H -0.8 -4.2 -0.4
H 0.6 -3.0 -0.7
H -2.0 -2.6 0.9
H -1.1 0.7 -1.8
H 0.5 -0.2 -2.0
H -1.1 -1.1 -1.8
H 1.6 4.0 0.4
H 2.0 3.3 2.0
H 0.4 4.0 1.7

Saddle point (Å), 167 kJ/mol above the start
C -0.2 -2.3 0.1
C -1.4 -2.0 0.7
N -1.5 -0.7 0.9
C -0.7 -0.2 -0.1
C -1.1 -0.2 -1.6
C 0.2 0.8 0.3
C 1.0 1.7 0.6
C 1.9 2.7 1.0
H -0.0 -3.2 -0.5
H 0.7 -1.9 0.5
H -2.2 -2.7 1.0
H -1.7 0.7 -1.7
H -0.3 -0.2 -2.2
H -1.8 -1.1 -1.8
H 2.4 3.2 0.1
H 2.7 2.3 1.7
H 1.4 3.5 1.5

Product (Å), 24 kJ/mol from the start
C -0.2 -1.9 0.1
C -1.4 -1.9 0.9
N -1.8 -0.7 0.7
C -0.6 -0.4 -0.3
C -1.1 -0.2 -1.7
C 0.3 0.6 0.2
C 1.0 1.5 0.6
C 1.9 2.5 1.1
H -0.2 -2.6 -0.8
H 0.8 -2.0 0.6
H -1.9 -2.6 1.5
H -1.7 0.7 -1.8
H -0.2 -0.2 -2.4
H -1.8 -1.0 -2.0
H 2.4 3.0 0.2
H 2.6 2.1 1.7
H 1.3 3.3 1.6

Changing bonds at start, saddle and product (Å; atoms numbered as listed): C1–C4 3.07, 2.16, 1.56


C=C(OC)C(C)(N)C(C)=O → CO[C@]1(C)N[C@@]1(C)C(C)=O

Start (Å)
C -1.2 -1.3 -1.4
C -0.7 -0.6 -0.4
O -1.3 -0.2 0.7
C -2.6 -0.6 0.9
C 0.8 -0.1 -0.5
C 1.6 -0.8 0.6
N 1.3 -0.4 -1.8
C 0.7 1.5 -0.2
C 0.8 2.0 1.2
O 0.5 2.2 -1.2
H -0.6 -1.6 -2.3
H -2.2 -1.7 -1.3
H -2.9 -0.2 1.8
H -3.2 -0.2 0.1
H -2.7 -1.7 0.9
H 1.2 -0.7 1.6
H 2.6 -0.4 0.6
H 1.7 -1.8 0.3
H 1.0 0.3 -2.4
H 2.3 -0.2 -1.7
H 1.8 1.8 1.5
H 0.1 1.5 1.8
H 0.7 3.1 1.1

Saddle point (Å), 307 kJ/mol above the start
C -1.1 -0.9 -1.6
C -0.5 -0.4 -0.4
O -1.1 -0.4 0.8
C -2.3 -1.1 1.0
C 0.9 0.0 -0.5
C 1.7 -0.6 0.6
N 1.3 -0.4 -1.8
C 0.9 1.6 -0.3
C 0.6 2.1 1.1
O 1.2 2.3 -1.2
H -0.8 -1.9 -1.9
H -2.2 -0.8 -1.7
H -2.5 -1.2 2.0
H -3.2 -0.6 0.5
H -2.3 -2.1 0.5
H 1.3 -0.5 1.6
H 2.7 -0.2 0.6
H 1.8 -1.7 0.4
H -0.2 -0.4 -2.3
H 1.6 0.4 -2.3
H 1.5 2.0 1.7
H -0.2 1.6 1.6
H 0.4 3.2 1.0

Product (Å), 24 kJ/mol from the start
C -1.6 0.1 -1.1
C -0.5 -0.6 -0.3
O -0.9 -1.5 0.6
C -1.2 -2.8 -0.0
C 0.7 0.2 0.1
C 1.4 -0.1 1.4
N 0.8 -0.8 -0.9
C 0.8 1.6 -0.4
C 0.9 2.7 0.7
O 0.9 1.9 -1.6
H -2.1 -0.7 -1.8
H -2.4 0.4 -0.5
H -1.4 -3.5 0.8
H -2.1 -2.7 -0.7
H -0.3 -3.1 -0.6
H 1.0 0.5 2.2
H 2.4 0.1 1.4
H 1.2 -1.2 1.6
H -1.3 0.9 -1.8
H 0.8 -0.3 -1.8
H 1.8 2.6 1.3
H 0.0 2.6 1.3
H 0.8 3.7 0.2

Changing bonds at start, saddle and product (Å; atoms numbered as listed): N7–H19 1.01, 1.62, 2.78; C1–H19 2.95, 1.22, 1.09; C2–N7 2.43, 2.34, 1.45